Computed reactions and barriers (gas phase, no zero-point energy; reactants and products apart; closed-shell steps only; machine-learned potential)

C/C=N\OC.S=[C:1]1[NH:2][O:3]1>>C/C=N\OC.S=[C:1]=[N:2][OH:3]
broken C1-O3, N2-H4; formed O3-H4
barrier 47 ± 3 kJ/mol; reaction energy -55 ± 3 kJ/mol

CO/[N:4]=C\[CH3:3].N1O[C:2]1=[S:1]>>CO[N:4](C=[CH2:3])[C:2]1([SH:1])NO1
broken C3-H5; formed S1-H5, C2-N4
barrier 142 ± 3 kJ/mol; reaction energy -10 ± 3 kJ/mol

C=C(O)[C:1](C[PH2:3])=[C:2]=CO>>C=C(O)[C:1]1(/[CH:2]=C/O)C[PH:3]1
broken P3-H4; formed C1-P3, C2-H4
barrier 128 ± 9 kJ/mol; reaction energy -61 ± 3 kJ/mol

O[C:2](C(CP)=[C:3]=C[OH:4])=[CH2:1]>>O[C:2]1([CH3:1])C(CP)=[C:3]1C=[O:4]
broken O4-H5; formed C1-H5, C2-C3
barrier 160 ± 3 kJ/mol; reaction energy 36 ± 3 kJ/mol

OC=C=C(CP)C(=[CH2:1])[OH:2]>>OC=C=C(CP)C([CH3:1])=[O:2]
broken O2-H3; formed C1-H3
barrier 255 ± 3 kJ/mol; reaction energy -43 ± 3 kJ/mol

CC(=C/[NH:2]N)/C=[N:1]/O>>CC(=C/[NH:1]O)/C=[N:2]/N
broken N2-H3; formed N1-H3
barrier 64 ± 2 kJ/mol; reaction energy 17 ± 2 kJ/mol

C=C1C[NH:1][O:2][CH2:3]S1>>C=C(C[NH2:1])S[CH:3]=[O:2]
broken N1-O2, C3-H4; formed N1-H4
barrier 240 ± 9 kJ/mol; reaction energy -157 ± 2 kJ/mol

C=C1SC[O:3][NH:2][CH2:1]1>>C=C(SC[OH:3])[CH:1]=[NH:2]
broken C1-H4, N2-O3; formed O3-H4
barrier 253 ± 9 kJ/mol; reaction energy -136 ± 2 kJ/mol

C=C1[CH2:1][NH:2][O:3][CH2:4][S:5]1>>C=C1[CH:1]([NH2:2])[S:5]1.[O:3]=[CH2:4]
broken C1-H6, N2-O3, C4-S5; formed C1-S5, N2-H6
barrier 296 ± 2 kJ/mol; reaction energy -10 ± 2 kJ/mol

C1O[NH:3]C[C:2](=[CH2:1])S1>>C1O[N:3]2C[C:2]2([CH3:1])S1
broken N3-H4; formed C1-H4, C2-N3
barrier 336 ± 2 kJ/mol; reaction energy 48 ± 2 kJ/mol

C1NOC[S:3][C:2]1=[CH2:1]>>C(NOC[SH:3])[C:2]#[CH:1]
broken C1-H4, C2-S3; formed S3-H4
barrier 375 ± 2 kJ/mol; reaction energy 135 ± 2 kJ/mol